Calculated reactions, lowest barriers found (gas phase, no zero-point energy; relative to separate molecules; products apart, ions in contact; machine-learned potential, ±0.02 eV)

reaction, reaction energy, barrier (eV)
N#CCCC(=O)Cl.O=[O+][O-] -> O=C(Cl)CCC1=NOOO1 | -0.84 | 0.81
N#CCCC(=O)Cl.O=[O+][O-] -> N#CCCC(=O)OOOCl | -0.48 | 1.35
C=CN(C)C.COC(=O)CC(=O)Cl -> CC=[N+](C)C.CO/C([O-])=C\C(=O)Cl | 0.29 | 0.73
BO.C=CCC(=O)Cl -> CC(BO)CC(=O)Cl | -1.55 | 0.61
BO.C=CCC(=O)Cl -> C=CCC=O.OBCl | -1.12 | 0.83
BO.C=CCC(=O)Cl -> C=C(BO)CC(=O)Cl.[H][H] | -0.05 | 1.61
BO.C=CCC(=O)Cl -> O=C(Cl)C/C=C\BO.[H][H] | -0.02 | 1.70